Calculated reaction energies (gas phase, electronic energies; products apart; closed-shell steps only; ±0.6 kcal/mol)

reaction, reaction energy (kcal/mol)
NC#CC1=NC1(F)F -> NC#CC1(F)N=C1F | 14
NC#CC1=NC1(F)F -> N=C=C=C1NC1(F)F | 11
NC#CC1=NC1(F)F -> NC(F)=C=C1N=C1F | 19
NC#CC1=NC1(F)F -> N=C=C=C=NC(F)F | -19
NC#CC1=NC1(F)F -> N=CC#CN=C(F)F | -15
C[C@H]1O[C@H](N)N1/N=C/O -> C/C=N\N=C\O.NC=O | -13
C[C@H]1O[C@H](N)N1/N=C/O -> C[C@H]1O[C@H](N)N1NC=O | -9
C[C@H]1O[C@H](N)N1/N=C/O -> CC(/N=N/CO)OC=N | -1
C[C@H]1O[C@H](N)N1/N=C/O -> CC=O.N=CN/N=C/O | 5
C[C@H]1O[C@H](N)N1/N=C/O -> CC(O)N(C=N)/N=C/O | -10
CCCC(C)N(C=S)NC -> C=N.CCCC(C)/N=C/S | 11
CCCC(C)N(C=S)NC -> C=CCCC.CN/N=C/S | 35
CCCC(C)N(C=S)NC -> C=N.CCCC(C)/N=C\S | 11
CC[C@](N)(F)O[C@H](N)O -> CCC(=O)F.N.NC=O | 2
CC[C@](N)(F)O[C@H](N)O -> CCC(N)(O)F.NC=O | -2
CC[C@](N)(F)O[C@H](N)O -> CCC(=N)OC(N)O.F | 12